[1,5] shift of a group: 6 computed examples (electronic energies, gas phase; closed-shell steps only; machine-learned potential)

barrier in kcal/mol
CC1=C=C(C)C(N)=C1 | CC1=C=C(N)C=C1C | 70.4 ± 2.1
C#CC1=C(C)C1(Br)OC | COC=C=C1C(C)=C1Br | 76.7 ± 0.7
CC(=S)/N=C/C(C)Br | C/C=C\N=C(\C)SBr | 41.8 ± 2.1
O=CC(O)=C1CC1 | C=C1COC=C1O | 44.3 ± 0.3
C#CC1=C(C)C1(Br)OC | COC1=C(C)C1=C=CBr | 30.5 ± 0.6
COC(=O)/N=C(/C)C#CO | COC(O)=C=C(C)N=C=O | 47.5 ± 0.7